Computed reactions and their energies (gas phase, no zero-point energy; from a machine-learned potential, ±0.5 kcal/mol)

reactant: C/C=C1/C[C@@H](NC)S[C@H]1S
product: C/C=C(\C=S)CC(S)NC
reaction energy: +13.7 kcal/mol

---

reactant: C[C@@H]1C(Br)=C[C@@H]1C
product: C/C=C/C(Br)=C\C
reaction energy: -9.2 kcal/mol

reactant: C[C@@H]1C(Br)=C[C@@H]1C
product: C/C=C\C(Br)=C\C
reaction energy: -7.5 kcal/mol

reactant: C[C@@H]1C(Br)=C[C@@H]1C
product: C[C@H]1[C@@H]2[C@@H](Br)[C@@]21C
reaction energy: +16.6 kcal/mol

---

reactant: CC#C/C(CCO)=C(/C)N
product: CC=C=C(CCO)C(C)=N
reaction energy: +0.6 kcal/mol